Calculated relative energies of isomers, kcal/mol (electronic energies, gas phase; best shapes found; ±0.6 kcal/mol)

isomer,energy
C=CNC(=N)C(C)O,0.0
C=C/N=C(/CC)NO,43.1
C=CN/C(=C/C)NO,48.5

---

isomer,energy
CC(=N)/C=C/CN,0.0
CC(=N)CC1CN1,12.7
C/C(N)=C/C1CN1,12.8

---

isomer,energy
NC/C=N/[C@@H](O)[C@@H](O)Cl,0.0
NCCNOC(Cl)C=O,38.9
NCCN1O[C@@H](Cl)[C@@H]1O,45.6

---

isomer,energy
C=C[C@@H]1BO[C@@H](F)CC(=O)C1,0.0
C=C1CC(F)OB/C=C\CO1,18.6
C=C[C@@H](C)BO[C@@H](F)C=C=O,21.2
C=C=CBOC(F)CC(=C)O,27.7
BOC(F)CC(=O)CC=C=C,35.2